[1,2] shift of a group, calculated (gas phase, no zero-point energy; closed-shell steps only; from a machine-learned potential)

reaction energy in kcal/mol
- O=C1[C@@H](N=S)[C@]1(F)Br → O=C1[N+]([S-])=CC1(F)Br: -40 ± 2
- OP1#CC=N1 → O/P=C1C=N\1: -9 ± 1
- C=CCC1=CC(=O)C=CC1([O-])OO → C=CCC1(OO)C=C([O-])C=CC1=O: 6 ± 1
- C[SiH](O)SN → C[SiH](O)[NH2+][S-]: 11 ± 1
- COC1C(=O)C=CC(=O)C1=S(C)(=O)[O-] → COC1([O-])C=CC(=O)C(S(C)(=O)=O)=C1: 14 ± 1
- CC(N)(C#N)N=O → C/C(N)=[N+](/[O-])C#N: 0 ± 1
- FC#CC1(Cl)CCO1 → F[C]/C(Cl)=C1/CCO1: 13 ± 1
- CC1CON(CN)PC1 → CC1CO[PH](=NCN)C1: -43 ± 1
- S=NN1CCS1 → [S-][N+]1=NCCS1: -15 ± 1
- CC(N)(O)P1NCCON1 → CC(N)(O)P1(=N)NCCO1: -60 ± 1
- C=C(PCBr)[Si]1(Cl)CO1 → C=C([PH](=C)Br)[Si]1(Cl)CO1: 12 ± 1
- FC1=C=CNC=C1 → F[C]c1cc[nH]c1: 13 ± 1